Easiest reactions found, calculated (gas phase, electronic energies; reactants and products apart; closed-shell steps only; ±3 kJ/mol)

**C=COC(=O)Cl.CC1=C(F)C1F**

| product | barrier (kJ/mol) | reaction energy (kJ/mol) | kind |
|---|---|---|---|
| C=C1[C@H](F)[C@]1(F)CCOC(=O)Cl | 147 | -133 | addition |
| C=C1[C@H](F)[C@]1(F)[C@@H](C)OC(=O)Cl | 177 | -136 | addition |
| C=CO[C@](O)(Cl)[C@@]1(F)C(=C)[C@H]1F | 233 | -6 | addition |
| CC1=C[C@]1(F)[C@H](CF)OC(=O)Cl | 234 | -142 |  |

**C=C1CNC(PC)=C1NN**

| product | barrier (kJ/mol) | reaction energy (kJ/mol) | kind |
|---|---|---|---|
| C.C=C1CNC(=P)/C1=N/N | 255 | 35 | loss of methane |
| CPC(=N)C(NN)=C1CC1 | 277 | 113 | [1,5] shift of a group |
| CPC1=NCC(C)=C1NN | 326 | -41 | [1,5] hydrogen shift |
| C=C=C(NN)/C(=N\C)PC | 449 | 133 |  |

**FCC1OC[SiH2]CS1**

| product | barrier (kJ/mol) | reaction energy (kJ/mol) | kind |
|---|---|---|---|
| C[Si@H]1CS[C@H](CF)O1 | 243 | -207 |  |
| C[Si@H]1CS[C@@H](CF)O1 | 246 | -207 |  |
| F/C=C/OC[SiH2]CS | 272 | 85 |  |
| C=C1OC[SiH2]CS1.F | 286 | 38 | loss of hydrogen fluoride |
| C[Si@H]1CO[C@H](CF)S1 | 289 | -115 |  |
| OC[SiH2]CS/C=C/F | 290 | 57 |  |
| C1O[C@H]2C[Si@@H]1CS2.F | 370 | -37 | loss of hydrogen fluoride |

**CCC(C)(N)OC(=O)Cl**

| product | barrier (kJ/mol) | reaction energy (kJ/mol) | kind |
|---|---|---|---|
| CCC(C)=N.O=C(O)Cl | 77 | 71 |  |
| C/C=C(/C)N.O=C(O)Cl | 93 | 84 |  |
| C/C=C(\C)N.O=C(O)Cl | 100 | 90 |  |
| CC[C@]1(C)N[C@@](O)(Cl)O1 | 259 | 96 |  |